[3+2] cycloaddition: 4 computed examples (gas phase, electronic energies; relative to separate molecules; ±1.1 kcal/mol)

barrier, reaction energy in kcal/mol
C=C=Cc1ccc(OC)cc1.[CH2-][N+](C)=O | C=C1CN(C)OC1c1ccc(OC)cc1 | 10.5 | -41.5
C=C=Cc1ccc(OC)cc1.[CH2-][N+](C)=O | C=C1ON(C)CC1c1ccc(OC)cc1 | 11.6 | -46.0
C=C=Cc1ccc(OC)cc1.[CH2-][N+](C)=O | C=C=C[C@]12C=CC(OC)=C[C@H]1ON(C)C2 | 25.7 | 2.2
C#CC(C)C=C.C=C(N)C(=O)O | C=CC(C)C1=CC/C(=C(/[O-])O)[NH2+]1 | 25.8 | -11.4